Isomers, calculated energies in kcal/mol (gas phase, electronic energies; best shapes found; machine-learned potential)

NCC1=C[C@H](N)[C@@H](CCF)O1 < NCC(=O)CC(N)/C=C/CF < NC[C@@H]1O[C@H](CCF)[C@H]2N[C@H]21 < NC=C=C[C@H](N)[C@H](O)CCF < NCC1=[C-][C@H]([NH3+])[C@@H](CCF)O1
0.0, 2.1 ± 0.8, 14.8 ± 0.8, 23.9 ± 0.8, 68.0 ± 0.8

CC[C@H]1[C@H](O)N(C)SC[C@H]1O < CC[C@@H](C=O)[C@H](O)CSNC < CC[C@H](C=O)[C@H](O)N(C)SC < CCCC(O)N(C)SCC=O < CC[C@@H](/C=N/C)[C@H](O)CSO
0.0, 8.4 ± 0.8, 10.7 ± 0.8, 12.1 ± 0.8, 16.3 ± 0.8

C=CBOC < B/C=C/OC < BC(=C)OC < COC1BC1
0.0, 38.8 ± 0.4, 46.3 ± 0.4, 68.5 ± 0.4

O[C@H]1SNN2COCC[C@@H]12 < O=CC1CCOCN1NS < O/C=C\CCO/C=N\NS < O=CC1CCOC[NH+]1N[S-]
0.0, 5.0 ± 0.7, 14.0 ± 0.7, 31.0 ± 0.7